Calculated reactions and barriers (electronic energies, gas phase; products apart; closed-shell steps only; from a machine-learned potential)

CC/C(=[CH:1]/CCN)[O:2][NH2:3] → CCC([CH:1](CCN)[NH2:3])=[O:2] ([1,3] shift of a group): broken O2–N3; formed C1–N3; barrier 30 ± 2 kcal/mol, ΔE = -51 ± 1 kcal/mol

CC/[C:1](=C/[CH2:2][CH2:3][NH2:4])ON → CC[CH:1](C=[CH2:2])ON.[CH2:3]=[NH:4] (fragmentation): broken C2–C3, N4–H5; formed C1–H5; barrier 55 ± 1 kcal/mol, ΔE = 25 ± 1 kcal/mol

CC/[C:1](O[NH2:3])=[CH:2]/CCN → CC[C:1]1([CH2:2]CCN)O[NH:3]1 (rearrangement): broken N3–H4; formed C1–N3, C2–H4; barrier 76 ± 1 kcal/mol, ΔE = -1 ± 1 kcal/mol

CC(C)C(O)(/N=N\[C:2]#[CH:1])[CH3:3] → CC(C)C1(O)N=N[C:2](=[CH2:1])[CH2:3]1 (rearrangement): broken C3–H4; formed C1–H4, C2–C3; barrier 67 ± 1 kcal/mol, ΔE = -50 ± 1 kcal/mol